Calculated reaction energies (gas phase, no zero-point energy; products apart; closed-shell steps only; from a machine-learned potential)

reaction, reaction energy (kJ/mol)
OB(O)CC=C=CC1CCC1 >> OB1CC=C(CC2CCC2)O1  -80 ± 3
OB(O)CC=C=CC1CCC1 >> C=C/C=C\C1CCC1.O=BO  60 ± 3
CS(=O)C=C=CCOc1ccccc1 >> C#CCCOc1ccccc1.C=S=O  68 ± 4
CS(=O)C=C=CCOc1ccccc1 >> C[S+](O)C#C[CH-]COc1ccccc1  122 ± 4
CS(=O)C=C=CCOc1ccccc1 >> CS(=O)/C=C\C=C/Oc1ccccc1  -68 ± 4
CS(=O)C=C=CCOc1ccccc1 >> [CH2-][S+]1C=CC(COc2ccccc2)O1  6 ± 4
CS(=O)C=C=CCOc1ccccc1 >> CS(=O)C=C=CC=O.c1ccccc1  24 ± 4
C=C=CCC#N >> C#CCN=C=C  137 ± 2
C=C=CCC#N >> C#CC=C.[C-]#[NH+]  183 ± 2
C=C=CCC#N >> C=C/C=C/C#N  -71 ± 2
C=C=CCC#N >> C#CC1CC1=N  163 ± 2
C=C=CCC#N >> C=C1CC1C#N  21 ± 2
C=C=CCC#N >> C#CC=C.C#N  119 ± 2
C=C=CCC#N >> C=C=CC1C=N1  174 ± 2
C=C=CCC#N >> CC1=CC1C#N  55 ± 2
C=C=CCC#N >> C1=C2CN=C2C1  298 ± 2